Calculated barriers (gas phase, no zero-point energy; relative to separate molecules; closed-shell steps only; from a machine-learned potential, ±0.8 kcal/mol)

Reactant: CC(=N)CN=O.NN1ON1Cl
Product: CC(N)(CN=O)N(Cl)ON=N
Barrier: 14 kcal/mol

* * *

Reactant: CN1OSC1=O.C[C@]1(Br)P[C@@H]1N
Product: CN(O)C(=O)SP1[C@H](N)[C@@]1(C)Br
Barrier: 21 kcal/mol

Reactant: CN1OSC1=O.C[C@]1(Br)P[C@@H]1N
Product: C/[N+]([O-])=C1\O[PH](=CN)C(C)(Br)S1
Barrier: 25 kcal/mol

* * *

Reactant: N=C(S)CON.O/C=C(/O)C=S
Product: NOCC(=[NH2+])S.O=C/C(O)=C\[S-]
Barrier: 1 kcal/mol

Reactant: N=C(S)CON.O/C=C(/O)C=S
Product: NOC[C@](N)(S)[C@@H](O)C(=O)C=S
Barrier: 24 kcal/mol

Reactant: N=C(S)CON.O/C=C(/O)C=S
Product: N=C(CON)S[C@H](O)[C@H](O)C=S
Barrier: 30 kcal/mol

Reactant: N=C(S)CON.O/C=C(/O)C=S
Product: NOCC(=S)NC(O)(C=S)CO
Barrier: 30 kcal/mol

* * *

Reactant: CP1C=CON1.OPSS
Product: CP1CC(SSPO)ON1
Barrier: 34 kcal/mol

Reactant: CP1C=CON1.OPSS
Product: CP1NOCC1P(O)SS
Barrier: 34 kcal/mol

Reactant: CP1C=CON1.OPSS
Product: CP1NOCC1OPSS
Barrier: 61 kcal/mol

* * *

Reactant: CO[C@H]1C=C(N)C[C@@]1(C)F
Product: C=O.C[C@]1(F)C=C[C@H](N)C1
Barrier: 53 kcal/mol

Reactant: CO[C@H]1C=C(N)C[C@@]1(C)F
Product: COC1C=C(N)C=C1C.F
Barrier: 62 kcal/mol

Reactant: CO[C@H]1C=C(N)C[C@@]1(C)F
Product: CO[C@H]1CC(=N)C[C@@]1(C)F
Barrier: 71 kcal/mol

Reactant: CO[C@H]1C=C(N)C[C@@]1(C)F
Product: COC(C=C=N)C(C)(C)F
Barrier: 102 kcal/mol

Reactant: CO[C@H]1C=C(N)C[C@@]1(C)F
Product: C=C(F)C(/C=C(\C)N)OC
Barrier: 111 kcal/mol

* * *

Reactant: C=C1CC(OCCl)=NS1
Product: C=C1CC(=O)N(CCl)S1
Barrier: 62 kcal/mol

Reactant: C=C1CC(OCCl)=NS1
Product: C=C1CC=NS1.O=CCl
Barrier: 96 kcal/mol